Hydrogen shift: 6 computed examples (electronic energies, gas phase; closed-shell steps only)

(reaction energy, barrier; kJ/mol)
SC1=COPC1 | SC1C=[O+][P-]C1 | 126 ± 9 | 202 ± 2
C=C1CC=C(N)NC1 | C=C1[CH-][NH+]=C(N)CC1 | 119 ± 2 | 218 ± 3
SC1=COPC1 | [SH+]=C1CO[P-]C1 | 172 ± 9 | 258 ± 2
CC#CC1=CCCO1 | CC#C[C-]1CCC=[O+]1 | 177 ± 8 | 280 ± 1
CC#CC1NCNB1[SiH3] | CC#CC1[NH2+]CN=[B-]1[SiH3] | 136 ± 3 | 286 ± 3
CC#CC1=CCCO1 | CC#C[C-]1C=CC[OH+]1 | 293 ± 1 | 341 ± 1